Calculated reactions (gas phase, electronic energies; closed-shell steps only; from a machine-learned potential)

reactant: CC(C)[CH:4]1[C:1](C)=N[C:2](=S)[CH2:3]1
product: CC(C)[C:4]([CH:1](C)N=[C:2]=S)=[CH2:3]
bonds: broken C2–C3, C4–H5; formed C1–H5
barrier: 283 ± 9 kJ/mol

reactant: CC1=NC(=[S:1])C[CH:2]1C(C)C
product: CC1=[C:2](C(C)C)CC([SH:1])=N1
bonds: broken C2–H3; formed S1–H3
barrier: 302 ± 3 kJ/mol

reactant: CC1=N[C:1](=[S:2])CC1C(C)[CH3:3]
product: CC1=N[C@:1]2([SH:2])C[C@H]1[C@H](C)[CH2:3]2
bonds: broken C3–H4; formed C1–C3, S2–H4
barrier: 337 ± 9 kJ/mol

reactant: CC1=[N:1][C:2](=S)[CH2:3]C1C(C)C
product: CC(C(C(C)C)[CH:3]=[C:2]=S)=[NH:1]
bonds: broken N1–C2, C3–H4; formed N1–H4
barrier: 376 ± 3 kJ/mol

reactant: CC(C)C1[C:1](C)=NC(=[S:2])[CH2:3]1
product: CC(C)[C@H]1[C@@H:1](C)N=C2[S:2][C@H:3]21
bonds: broken C3–H4; formed C1–H4, S2–C3
barrier: 383 ± 3 kJ/mol

---

reactant: C1O[C@@H]1[C@@H:2]([SH:1])[Br:3]
product: C1OC1[CH:2]=[S:1].[BrH:3]
bonds: broken S1–H4, C2–Br3; formed Br3–H4
barrier: 163 ± 2 kJ/mol

reactant: C1O[C@@H]1[C@@H:2]([SH:1])[Br:3]
product: C1OC1[CH-:2][SH+:1][Br:3]
bonds: broken C2–Br3; formed S1–Br3
barrier: 180 ± 9 kJ/mol

reactant: S[C@@H:1]([Br:2])[C@@H:3]1C[O:4]1
product: S[C@H:1]1[C@H:3]([Br:2])C[O:4]1
bonds: broken C1–Br2, C3–O4; formed C1–O4, Br2–C3
barrier: 191 ± 2 kJ/mol

reactant: S[C@@H:1](Br)[C@@H:2]1C[O:3]1
product: S/[C:1](Br)=[CH:2]/C[OH:3]
bonds: broken C1–H4, C2–O3; formed O3–H4
barrier: 268 ± 2 kJ/mol

---

reactant: C=[C:2](C(C)=[CH2:1])[CH:3](C(C)C)[NH2:4]
product: C=[C:2]=C(C)[CH3:1].CC(C)[CH:3]=[NH:4]
bonds: broken C2–C3, N4–H5; formed C1–H5
barrier: 268 ± 3 kJ/mol

reactant: C=C(C)[C:1](=C)[CH:2](C(C)C)[NH2:3]
product: C=C(C)[CH:1]=C.CC(C)[CH:2]=[NH:3]
bonds: broken C1–C2, N3–H4; formed C1–H4
barrier: 432 ± 3 kJ/mol

---

reactant: CCOC(C)[CH2:1][CH2:2][Br:3]
product: CCOC(C)[CH:1]=[CH2:2].[BrH:3]
bonds: broken C1–H4, C2–Br3; formed Br3–H4
barrier: 251 ± 3 kJ/mol

reactant: CC[O:1][CH:2](C)[CH2:3]CBr
product: C/[CH:2]=[CH:3]/CBr.CC[OH:1]
bonds: broken O1–C2, C3–H4; formed O1–H4
barrier: 283 ± 2 kJ/mol

reactant: CCOC(C)[CH2:1][CH2:2][Br:3]
product: CCO[C@H](C)[C@H:1]([CH3:2])[Br:3]
bonds: broken C1–H4, C2–Br3; formed C1–Br3, C2–H4
barrier: 285 ± 2 kJ/mol

reactant: CCO[CH:1](C)C[CH2:2][Br:3]
product: CCO[C:1]1(C)C[CH2:2]1.[BrH:3]
bonds: broken C1–H4, C2–Br3; formed C1–C2, Br3–H4
barrier: 296 ± 2 kJ/mol

---

reactant: CC([C:2](O)=[CH2:1])[BH:3][CH2:4]S
product: CC1[C:2](O)([CH3:1])[BH-:3]1[CH:4]=[SH+]
bonds: broken C4–H5; formed C1–H5, C2–B3
barrier: 217 ± 3 kJ/mol

---

reactant: CCC[C:1](CN([NH2:3])[CH2:4]C)=[S:2]
product: CCC[CH:1](C[N+](=[NH:3])[CH-:4]C)[SH:2]
bonds: broken N3–H5, C4–H6; formed C1–H5, S2–H6
barrier: 208 ± 3 kJ/mol

reactant: CCCC(=S)[CH2:1][N:2](CC)[NH2:3]
product: CCCC(=S)/[CH:1]=[N:2]\CC.[NH3:3]
bonds: broken C1–H4, N2–N3; formed N3–H4
barrier: 255 ± 3 kJ/mol

reactant: CCN(C[C:2](=S)[CH2:1]CC)[NH2:3]
product: CCN1C[C:2](=S)[NH:3]1.CC[CH3:1]
bonds: broken C1–C2, N3–H4; formed C1–H4, C2–N3
barrier: 379 ± 3 kJ/mol